Lowest calculated barriers found (electronic energies, gas phase; products apart; closed-shell steps only; machine-learned potential, ±0.8 kcal/mol)

reactant: N/C(=C(\O)C#CS)C(N)O
product: N.N/C(C=O)=C(\O)C#CS
barrier: 38.1 kcal/mol
reaction energy: 6.0 kcal/mol

reactant: N/C(=C(\O)C#CS)C(N)O
product: N=C/C(N)=C(/O)C#CS.O
barrier: 54.1 kcal/mol
reaction energy: 7.9 kcal/mol

reactant: N/C(=C(\O)C#CS)C(N)O
product: N[C@@H]1OC(S)=C=C(O)[C@H]1N
barrier: 68.7 kcal/mol
reaction energy: 11.3 kcal/mol

---

reactant: CC[C@@]1(N)C(=O)C[C@@H](C)[C@H]1N
product: C=C.C[C@@H]1CC(O)=C(N)[C@@H]1N
barrier: 60.4 kcal/mol
reaction energy: 34.6 kcal/mol

reactant: CC[C@@]1(N)C(=O)C[C@@H](C)[C@H]1N
product: CC[C@@]1(N)[C@@]2(O)C[C@@H](C)[C@@]12N
barrier: 81.4 kcal/mol
reaction energy: 42.8 kcal/mol

reactant: CC[C@@]1(N)C(=O)C[C@@H](C)[C@H]1N
product: CC.C[C@@H]1CC(=O)C(=N)[C@@H]1N
barrier: 104.3 kcal/mol
reaction energy: 16.5 kcal/mol